Isomers, calculated energies in eV (gas phase, electronic energies; best shapes found)

isomer,energy
C=C1C=C[C@@H](C)[C@@H]1C,0.00
C=C1[C@@H]2[C@@H](C)[C@H](C)[C@H]12,1.84 ± 0.01
C=C[C@H](C)[C@@H]1C=C1C,2.26 ± 0.01
C[C@@H]1[C@H]2[C@@H]3[C@@]2(C)[C@@]31C,2.51 ± 0.01

---

isomer,energy
N=C=C1C=CC(=O)O1,0.00
C#CC(=O)OC=C=N,1.99 ± 0.02
C#CC(=O)OC1C=N1,2.33 ± 0.02
O=C1OC2[C]NC=C12,2.49 ± 0.03
[NH+]#CC1C=C=C([O-])O1,3.15 ± 0.09

---

isomer,energy
C/N=C1/CSN=C(CO)O1,0.00
CNC1=CSN=C(CO)O1,0.35 ± 0.03
C/N=C1/CSN/C(=C/O)O1,0.79 ± 0.03
CNC12CSN=C(CO1)O2,1.19 ± 0.03
C=NC(=C)O/C(CO)=N\S,1.21 ± 0.03

---

isomer,energy
C=C(CC)SC(=O)F,0.00
CCC(=O)CC(F)=S,0.28 ± 0.02
C=C1CCC(F)(S)O1,0.35 ± 0.02
C=C(CC)OC(F)=S,0.78 ± 0.02

---

isomer,energy
C=C[C@@]1(N)N=CC[C@H]1S,0.00
C=CC1(N)NCC=CS1,0.28 ± 0.03
C=C/C(N)=N/CCC=S,0.36 ± 0.03
N=C1CCN1CCC=S,0.59 ± 0.03
CC1C(=N)N1CCC=S,1.57 ± 0.03

---

isomer,energy
C=C1S[SiH2]CC1C,0.00
C=CC(C)C[SiH]=S,0.49 ± 0.02
CC1C[SiH2]CC1=S,0.62 ± 0.02
C[C@@H]1[C@H]2[SiH2]S[C@@]12C,0.83 ± 0.02
C=C=C(C)C[SiH2]S,1.19 ± 0.02
C#CC(C)C[SiH2]S,1.29 ± 0.02
CC1=[S+][SiH-]CC1C,1.62 ± 0.02